Ring closure (ring of 4), calculated (gas phase, electronic energies; closed-shell steps only)

barrier, reaction energy in kcal/mol
C=C(C)C1=CCC1>>CC1=C2CCC2C1  58.0 ± 0.3  31.9 ± 0.3
O=C=C(Br)/N=C/Cl>>O=C1C(Br)=NC1Cl  29.1 ± 0.5  -1.1 ± 0.5
C=C1CC(C)=C=C(C=S)N1>>C=C1CC(C)=C2SC=C2N1  7.1 ± 2.1  -29.6 ± 0.7
CC(C)(F)C(=C=O)C(=O)Cl>>CC(C)(F)C1=C(Cl)OC1=O  26.9 ± 0.7  26.4 ± 0.7
C=CC1=CC(F)C1>>F[C@@H]1CC2=CC[C@H]21  57.1 ± 0.5  32.3 ± 0.5
C=N/C=C(/N)SC(=C)CC>>C=C(CC)SC1(N)C=NC1  36.3 ± 0.7  10.6 ± 0.7